Easiest reactions found, calculated (electronic energies, gas phase; products apart)

Reactions of C=C(O)OC#CC(N)O
- C=C=O.NC(O)C=C=O: barrier 111 ± 3 kJ/mol, reaction energy -100 ± 3 kJ/mol
- C=C(O)OC#CC=O.N: barrier 184 ± 3 kJ/mol, reaction energy 39 ± 3 kJ/mol
- C=C(O)OC#CC=N.O: barrier 224 ± 3 kJ/mol, reaction energy 43 ± 3 kJ/mol


Reactions of OCCNC(F)Cl
- Cl.OCC/N=C\F: barrier 110 ± 2 kJ/mol, reaction energy 48 ± 2 kJ/mol
- Cl.OCC/N=C/F: barrier 137 ± 2 kJ/mol, reaction energy 56 ± 2 kJ/mol
- F.OCC/N=C\Cl: barrier 195 ± 2 kJ/mol, reaction energy 39 ± 2 kJ/mol
- C=CNC(F)Cl.O: barrier 321 ± 2 kJ/mol, reaction energy 45 ± 2 kJ/mol
- O=CCNC(F)Cl.[H][H]: barrier 398 ± 2 kJ/mol, reaction energy 111 ± 2 kJ/mol


Reactions of CC/C(=C/PCl)OC=C=CN
- C#C[C@H](N)[C@@H](PCl)C(=O)CC: barrier 122 ± 3 kJ/mol, reaction energy -59 ± 3 kJ/mol


Reactions of C=CC(F)(CS)OC
- C/C=C(\F)OC.C=S: barrier 205 ± 2 kJ/mol, reaction energy 123 ± 2 kJ/mol
- C/C=C(\F)CS.C=O: barrier 224 ± 2 kJ/mol, reaction energy 67 ± 2 kJ/mol
- CO[C@]1(F)CS[C@H]1C: barrier 231 ± 9 kJ/mol, reaction energy -24 ± 2 kJ/mol
- C=C/C(F)=C/S.CO: barrier 304 ± 2 kJ/mol, reaction energy 84 ± 2 kJ/mol